[1,3] hydrogen shift, calculated barrier and reaction energy (gas phase, electronic energies; closed-shell steps only)

barrier, reaction energy in eV
C[C@]1(N)CO[C@H]1C(=S)C=O → [CH2-][C@]1([NH3+])CO[C@H]1C(=S)C=O: 3.42 ± 0.03, 2.76 ± 0.09
C=CC(C)(C)C1CCNC1=S → C=CC(C)(C)C1CCN=C1S: 1.67 ± 0.03, 0.47 ± 0.03
CNC1=NCC=CO1 → CNC1N=CC=CO1: 4.04 ± 0.03, 0.42 ± 0.02
CC(=O)/C=C(\[O-])CC(N)=O → C=C([O-])CC(=O)CC(N)=O: 3.14 ± 0.03, 0.59 ± 0.03
CC(N)/C=[S+]/[BH-]1CC=C(F)C1 → CC([NH3+])[C]S[BH-]1CC=C(F)C1: 2.49 ± 0.03, 2.26 ± 0.03
Nc1no[nH][nH]o1 → N=c1[nH]o[nH][nH]o1: 2.83 ± 0.02, 0.90 ± 0.02
C[C@H](C=O)[C@@]1(C)OCS1 → C/C(=C/O)C1(C)OCS1: 3.09 ± 0.03, 0.12 ± 0.03
O=CC#CC1(S)CSC=N1 → O=CC#CC1([S-])CSC=[NH+]1: 1.40 ± 0.03, 0.89 ± 0.03
CSC[C@H](N=O)OC[C@H](C)N → C/[S+]=C/[C@H](N[O-])OC[C@H](C)N: 1.95 ± 0.03, 1.14 ± 0.03
CO[C@](Cl)(CF)[C@H](N)N=N → COC(Cl)(CF)/C(N)=N\N: 2.87 ± 0.03, -0.43 ± 0.03